Computed activation energies (electronic energies, gas phase; from a machine-learned potential, ±0.03 eV)

reactant: C=CC/C(C)=N\COC
product: CO/C=N/[C@@]1(C)C[C@H]1C
barrier: 1.65 eV

reactant: C=CC/C(C)=N\COC
product: C=CCC(C)N=C.C=O
barrier: 2.16 eV

reactant: C=CC/C(C)=N\COC
product: C#C.C=C(C)NCOC
barrier: 3.22 eV